Calculated reactions (gas phase, no zero-point energy; machine-learned potential, ±0.7 kcal/mol)

Start: C=C(O)C1=C(C)CNC1

| product | barrier (kcal/mol) | kind |
|---|---|---|
| C=C1CNC/C1=C(/C)O | 39.0 | [1,5] hydrogen shift |
| C[C@@H]1CNC[C@]12CC2=O | 61.3 |  |